Calculated reactions, lowest barriers found (electronic energies, gas phase; relative to separate molecules; closed-shell steps only; machine-learned potential, ±0.8 kcal/mol)

CN(C)C.N#CCCN=C=O
* CN(C)C/C(O)=N\CCC#N, reaction energy -7.7 kcal/mol, activation energy 78.2 kcal/mol